Calculated reactions, lowest barriers found (gas phase, electronic energies; relative to separate molecules; closed-shell steps only; machine-learned potential, ±0.8 kcal/mol)

reaction, reaction energy, barrier (kcal/mol)
Cc1ccc(/C=C/C#N)cc1.F>>Cc1ccc(CC(F)C#N)cc1,-4.5,59.2
F.N#C/C=C\Oc1ccccc1>>N#CCC(F)Oc1ccccc1,-17.0,37.6
F.N#C/C=C\Oc1ccccc1>>N=C=CC(F)Oc1ccccc1,9.4,55.0
N#C/C=C/CC#N.OO>>N#CC/C=C/C(=N)OO,-15.2,45.6
N#C/C=C/CC#N.OO>>N#C/C=C/CC(=N)OO,-14.4,48.2